[1,5] shift of a group, calculated barrier and reaction energy (gas phase, no zero-point energy; closed-shell steps only)

(barrier, reaction energy; kJ/mol)
NS/C(Br)=C1\C(=S)CN1SN | NSC1=C(C(=S)Br)N(SN)C1 | 183 ± 3 | 2 ± 3
CC1=C(N)C(C)(O)C=C1 | CC1=CC(O)C(C)=C1N | 227 ± 3 | 3 ± 3
CC(Br)=C=C(C)C#CBr | CC#CC(C)=C=C(Br)Br | 178 ± 3 | -15 ± 3
CSn1cnccc1=O | CSC1C=NC=NC1=O | 253 ± 9 | 65 ± 3
CC1(Cl)CC=NC(Cl)=C1F | CC1=C(F)C(Cl)=NC(Cl)C1 | 107 ± 3 | -19 ± 3
C[C@@H]1[C@H]2/C(=N/N=S)[C@@H]12 | C[C@@H]1C=C2N=NS[C@H]21 | 27 ± 2 | -173 ± 2
CC1(Cl)CC=NC(Cl)=C1F | CC1CC(Cl)=C(F)C(Cl)=N1 | 264 ± 3 | -5 ± 3
CC1=C(N)C(C)(O)C=C1 | CC1=CC(C)C(O)=C1N | 197 ± 3 | -5 ± 3
CC1=C(N)C(C)(O)C=C1 | CC1=CC=C(O)C1(C)N | 196 ± 3 | 3 ± 3
CC(=S)C1=CC1(C)Br | CC1=CC/1=C(\C)SBr | 106 ± 2 | 12 ± 2